Computed barriers and reaction energies (gas phase, no zero-point energy; reactants and products apart; closed-shell steps only)

reactant: C=[C:2]([BH2:1])[CH:3](O)[C:4](C)(C)C
product: C=[C:2]=[CH:3]O.C[C:4](C)(C)[BH2:1]
bonds: broken B1–C2, C3–C4; formed B1–C4
barrier: 2.59 ± 0.03 eV
reaction energy: +1.95 ± 0.03 eV

reactant: B[C:1](=[CH2:2])[CH:3](C(C)(C)C)[OH:4]
product: B[CH:1]([CH3:2])[C:3](C(C)(C)C)=[O:4]
bonds: broken C3–H5, O4–H6; formed C1–H5, C2–H6
barrier: 2.78 ± 0.03 eV
reaction energy: -0.51 ± 0.03 eV

reactant: B[C:1](=C)[CH:2](C(C)(C)C)[OH:3]
product: B[CH:1]=C.CC(C)(C)[CH:2]=[O:3]
bonds: broken C1–C2, O3–H4; formed C1–H4
barrier: 3.78 ± 0.03 eV
reaction energy: +0.62 ± 0.03 eV

reactant: BC(=C)[CH:1]([OH:2])[C:3](C)(C)C
product: BC(=C)[CH:1]=[O:2].C[CH:3](C)C
bonds: broken C1–C3, O2–H4; formed C3–H4
barrier: 3.81 ± 0.03 eV
reaction energy: +0.59 ± 0.03 eV

reactant: COC(=O)[C:2]#C/C=N\[CH3:1]
product: COC(=O)[CH:2]=C=CN=[CH2:1]
bonds: broken C1–H3; formed C2–H3
barrier: 1.75 ± 0.03 eV
reaction energy: -0.12 ± 0.03 eV

reactant: C/N=C\[C:1]#C[C:2](=O)[O:3][CH3:4]
product: C/N=C\[CH:1]=C=[C:2]=O.[O:3]=[CH2:4]
bonds: broken C2–O3, C4–H5; formed C1–H5
barrier: 2.59 ± 0.03 eV
reaction energy: +1.45 ± 0.03 eV

reactant: C/N=[CH:1]\C#CC(OC)=[O:2]
product: CN=[C:1]=C=C=C(OC)[OH:2]
bonds: broken C1–H3; formed O2–H3
barrier: 2.92 ± 0.03 eV
reaction energy: +1.67 ± 0.03 eV

reactant: COC(=O)[C:3]#C/C=[N:2]\[CH3:1]
product: COC(=O)[C:3]1=C=C[NH:2][CH2:1]1
bonds: broken C1–H4; formed C1–C3, N2–H4
barrier: 3.91 ± 0.03 eV
reaction energy: +0.54 ± 0.03 eV

reactant: CC(C)=C(N=[CH2:1])N=[S:2]
product: CC(C)=C1N=[S+:2][CH2:1][N-]1
bonds: formed C1–S2
barrier: 0.39 ± 0.09 eV
reaction energy: -0.05 ± 0.09 eV

reactant: C[C:2](C)=C(N=S)N=[CH2:1]
product: C[C:2]1(C)C(N=S)=N[CH2:1]1
bonds: formed C1–C2
barrier: 1.85 ± 0.09 eV
reaction energy: +0.22 ± 0.09 eV

reactant: C[C:1](OC#N)=[S:2].C[SiH2:3]C(N)=O
product: C[C@H:1](OC#N)[S:2][Si@@H:3](C)C(N)=O
bonds: broken Si3–H4; formed C1–H4, S2–Si3
barrier: 1.53 ± 0.03 eV
reaction energy: -1.76 ± 0.03 eV

reactant: CC(=S)[O:1][C:2]#N.C[SiH2:3]C(N)=O
product: CC(=S)[O:1][SiH:3](C)C(N)=O.N#[CH:2]
bonds: broken O1–C2, Si3–H4; formed O1–Si3, C2–H4
barrier: 2.02 ± 0.03 eV
reaction energy: -2.31 ± 0.03 eV

reactant: C[C:1](OC#N)=[S:2].C[SiH2:3]C(N)=O
product: C[C@:1](OC#N)([SH:2])[Si@H:3](C)C(N)=O
bonds: broken Si3–H4; formed C1–Si3, S2–H4
barrier: 2.34 ± 0.03 eV
reaction energy: -1.09 ± 0.03 eV

reactant: C[C:1](=S)[O:2]C#N.NC(=O)[SiH2][CH3:3]
product: C[C:1](=S)[CH2:3][SiH2]C(N)=O.N#C[OH:2]
bonds: broken C1–O2, C3–H4; formed C1–C3, O2–H4
barrier: 2.66 ± 0.03 eV
reaction energy: -0.20 ± 0.03 eV

reactant: C=CO/[CH:1]=C(/C=[CH2:2])CC
product: C=CO[CH:1]1C(CC)=C[CH2:2]1
bonds: formed C1–C2
barrier: 1.69 ± 0.02 eV
reaction energy: +0.37 ± 0.02 eV

reactant: C=C/[C:4](=C/[O:3][CH:2]=[CH2:1])CC
product: C=C[CH:4](C=[O:3])CC.[CH:1]#[CH:2]
bonds: broken C1–H5, C2–O3; formed C4–H5
barrier: 2.96 ± 0.02 eV
reaction energy: +1.24 ± 0.02 eV

reactant: C=C/C(=C/O[CH:2]=[CH2:1])C[CH3:3]
product: C=CC1=CO[CH2:2][CH2:1][CH2:3]C1
bonds: broken C3–H4; formed C1–C3, C2–H4
barrier: 4.78 ± 0.02 eV
reaction energy: -0.67 ± 0.02 eV

reactant: CC/C=N/[CH:1]=[O:2].OOC(O)C[SH:3]
product: CC/C=N/[C@@H:1]([OH:2])[S:3]C[C@@H](O)OO
bonds: broken S3–H4; formed C1–S3, O2–H4
barrier: 1.37 ± 0.04 eV
reaction energy: -0.43 ± 0.04 eV

reactant: CC/[CH:1]=N/C=[O:2].OO[CH:3](O)CS
product: CC[C@@H:1](/N=C\[OH:2])[C@@:3](O)(CS)OO
bonds: broken C3–H4; formed C1–C3, O2–H4
barrier: 2.29 ± 0.04 eV
reaction energy: -0.97 ± 0.04 eV

reactant: CC/[CH:1]=N/C=[O:2].OO[CH:3](O)CS
product: CC[C@H:1](/N=C\[OH:2])[C@@:3](O)(CS)OO
bonds: broken C3–H4; formed C1–C3, O2–H4
barrier: 2.32 ± 0.04 eV
reaction energy: -0.82 ± 0.04 eV

reactant: CC/[CH:1]=N/C=[O:2].OOC(O)[CH2:3]S
product: CC[CH2:1]/N=C\[O:2][C@@H:3](S)[C@@H](O)OO
bonds: broken C3–H4; formed C1–H4, O2–C3
barrier: 2.66 ± 0.04 eV
reaction energy: -0.01 ± 0.04 eV